Loss of dimethylamine: 7 computed examples (gas phase, electronic energies; products apart; closed-shell steps only; machine-learned potential, ±3 kJ/mol)

(reaction energy; kJ/mol)
- CC(=C=C=O)/C=N/N(C)C → CC(=C=C=O)C#N.CNC: -7
- CN(C)C(N)C(=O)NCN → CNC.N=CC(=O)NCN: 82
- CN(C)C(N)C(=O)NCCN → CNC.N=CC(=O)NCCN: 76
- CNC(=O)C(N)N(C)C → CNC.CNC(=O)C=N: 86
- CC(N)C(C)(C)N(C)C → C=C(C)C(C)N.CNC: 74
- C=C(O)C(O)C(C)(C)CNC → C=C(C)C(O)C(=C)O.CNC: 108
- CNC(C)(COC)OC → CNC.COCC(C)=O: 23